Calculated reactions, lowest barriers found (gas phase, electronic energies; reactants and products apart; closed-shell steps only)

reaction, barrier, reaction energy (kcal/mol)
C#CC/C=C\C(=O)OCS >> C#CC/C=C\C(=O)O.C=S  53.1 ± 0.7  18.0 ± 0.7
COCCOC(=O)/C=C/CC(=O)O >> C=CCC(=O)OCCOC.O=C=O  46.0 ± 0.5  -3.0 ± 0.5
COCCOC(=O)/C=C/CC(=O)O >> C/C=C/C(=O)OCCOC.O=C=O  75.8 ± 0.6  -7.6 ± 0.5
O=C(/C=C/c1ccccc1)OCCCl >> C=CCl.O=C(O)/C=C/c1ccccc1  54.3 ± 1.0  16.0 ± 1.0
C#C/N=C1\OC1F >> O=CF.[C-]#[N+]C#C  24.6 ± 0.5  -9.4 ± 0.5
FCSN=S.NC(O)C(F)=S >> OC(NSNSCF)C(F)=S  25.1 ± 0.8  -24.6 ± 0.8
FCSN=S.NC(O)C(F)=S >> N[C@H](O)[C@](F)(CF)SSN=S  39.0 ± 0.8  -27.3 ± 2.1
FCSN=S.NC(O)C(F)=S >> NC(OSNSCF)C(F)=S  42.6 ± 2.1  -21.4 ± 0.8
COC(=O)/C=C\F >> COC(F)C=C=O  59.3 ± 0.5  14.7 ± 0.5
COC(=O)/C=C\F >> C=O.O=C=CCF  65.0 ± 0.5  32.6 ± 0.5
COC(=O)/C=C\F >> C=O.O[C]/C=C\F  103.9 ± 0.5  87.2 ± 0.5
NCC(O)(P)Br >> Br.NCC(O)=P  22.9 ± 0.4  15.7 ± 0.5
NCC(O)(P)Br >> Br.NCC(=O)P  29.1 ± 0.5  11.7 ± 0.5
NCC(O)(P)Br >> NCC(O)PBr  39.7 ± 0.4  -13.0 ± 0.4
NCC(O)(P)Br >> NCC(=P)Br.O  62.4 ± 0.4  16.2 ± 0.4
O=C(/C=C/c1ccncc1)OC[N+](=O)[O-] >> C=O.O=NOC(=O)/C=C/c1ccncc1  48.5 ± 1.1  20.9 ± 1.1
O=C(/C=C/c1ccncc1)OC[N+](=O)[O-] >> C=O.O=C=CC(ON=O)c1ccncc1  60.1 ± 1.1  40.6 ± 1.1
O=C(/C=C/c1ccncc1)OC[N+](=O)[O-] >> O=NOCOC(=O)/C=C/c1ccncc1  60.9 ± 1.1  -1.7 ± 1.1
O=C(/C=C/c1ccncc1)OC[N+](=O)[O-] >> O=C(/C=C/c1ccncc1)O/C=[N+](\[O-])O  66.1 ± 1.1  18.4 ± 1.1
O=C(/C=C/c1ccncc1)OC[N+](=O)[O-] >> C=O.O=C=C=Cc1ccncc1.O=NO  69.9 ± 1.1  65.1 ± 1.1
CCC(C)(S)/C(C)=N/OC >> CC[C@]1(C)S[C@]1(C)NOC  34.2 ± 0.7  9.3 ± 0.7
CCC(C)(S)/C(C)=N/OC >> CC.CO/N=C(\C)C(C)=S  76.8 ± 0.7  15.4 ± 0.7
CCC(C)(S)/C(C)=N/OC >> C.C=C(N=O)C(C)(S)CC  79.2 ± 2.1  29.7 ± 0.7
O/N=C(/O)C=S.O=C1N[C@H]2O[C@@H]12 >> N=C(O)C(C=O)N(O)C(=O)C=S  17.8 ± 0.8  -50.8 ± 0.8
O/N=C(/O)C=S.O=C1N[C@H]2O[C@@H]12 >> O=C1N[C@@H]2O[C@H]1[C@H](/C(O)=N\O)S2  33.3 ± 0.8  -70.6 ± 0.8
O/N=C(/O)C=S.O=C1N[C@H]2O[C@@H]12 >> NC(=O)[C@H](C=O)[C@](O)(C=S)N=O  44.2 ± 0.9  -47.2 ± 0.8
C[C@]12C[C@@H](F)[C@H](C1)NO2 >> CC1=C[C@@H](F)[C@@H](NO)C1  62.8 ± 0.8  5.5 ± 0.6
C[C@]12C[C@@H](F)[C@H](C1)NO2 >> C[C@]12C=C[C@H](C1)NO2.F  73.9 ± 0.6  19.6 ± 0.6
C[C@]12C[C@@H](F)[C@H](C1)NO2 >> C=C1C[C@@H](F)[C@@H](NO)C1  74.8 ± 0.7  7.8 ± 0.6
C[C@]12C[C@@H](F)[C@H](C1)NO2 >> C[C@@]12C[C@H](N)[C@H](F)[C@@H]1O2  78.5 ± 2.1  -15.5 ± 0.6
C[C@]12C[C@@H](F)[C@H](C1)NO2 >> C=C1C[C@@H](F)[C@H](C)NO1  100.2 ± 0.6  10.0 ± 0.6
C[C@]12C[C@@H](F)[C@H](C1)NO2 >> CC1(C)CC(F)C=NO1  103.8 ± 0.7  0.6 ± 0.6
ClC1=N[C@H]2C[C@H]2S1 >> ClC1N=CC=CS1  42.8 ± 0.5  -6.0 ± 0.5
ClC1=N[C@H]2C[C@H]2S1 >> C=C/C=N\C(=S)Cl  51.2 ± 0.5  7.6 ± 0.5
ClC1=N[C@H]2C[C@H]2S1 >> Cl[C@]12C[C@H](C=N1)S2  62.2 ± 2.1  17.4 ± 0.5
ClC1=N[C@H]2C[C@H]2S1 >> C=C1CN=C(Cl)S1  63.5 ± 2.1  -7.5 ± 0.5
ClC1=N[C@H]2C[C@H]2S1 >> C=C1C=NC(Cl)S1  87.5 ± 2.1  -6.7 ± 0.5
ClC1=N[C@H]2C[C@H]2S1 >> S=C(Cl)N=C1CC1  98.1 ± 0.5  28.3 ± 0.5